Calculated relative energies of isomers, kJ/mol (gas phase, electronic energies; best shapes found; machine-learned potential, ±2 kJ/mol)

| isomer | energy |
|---|---|
| CC1CCOCC(C)(C)C1=O | 0 |
| CC1=C(O)C(C)(C)COCC1 | 58 |
| CC(=C=O)CCOCC(C)C | 104 |

---

| isomer | energy |
|---|---|
| CC[C@H](C=O)[C@@H](O)F | 0 |
| CCC(F)(C=O)CO | 32 |
| C/C=C(/CO)C(O)F | 43 |
| CC/C(CO)=C(/O)F | 47 |
| C/C=C(\CO)C(O)F | 51 |
| CC[C@]1([C@@H](O)F)CO1 | 84 |

---

| isomer | energy |
|---|---|
| CC[C@@](C)(N)[C@@H](Cl)C=S | 0 |
| CCC(N)(CCl)CC=S | 2 |
| CC[C@]1(N)C[C@H](S)[C@@H]1Cl | 8 |
| CC[C@]1([NH3+])C[C@H](S)[C-]1Cl | 258 |

---

| isomer | energy |
|---|---|
| CO/N=C(\C=C\O)CN | 0 |
| CONC(/C=C/O)=C/N | 49 |
| CON/C(C=N)=C/CO | 51 |
| CON[C@]1(C=N)C[C@@H]1O | 82 |